Isomers by computed energy, kcal/mol (gas phase, no zero-point energy; best shapes found; machine-learned potential, ±0.6 kcal/mol)

| isomer | energy |
|---|---|
| C=CC(=O)N=C(Cl)Cl | 0.0 |
| C=C(C=O)N=C(Cl)Cl | 7.6 |
| O=CC[C]N=C(Cl)Cl | 46.6 |
| ClC(Cl)=N[C@]12C[C@H]1O2 | 65.0 |

| isomer | energy |
|---|---|
| CCC(C)CC(=N)NC | 0.0 |
| CCC(C)C/C(N)=N/C | 1.0 |
| CCC(C)/C=C(/N)NC | 11.5 |